Computed reactions, easiest found (electronic energies, gas phase; reactants and products apart; closed-shell steps only)

**N=C=CC(=O)Cl.S=NCC#CS**

| product | barrier (kcal/mol) | reaction energy (kcal/mol) | kind |
|---|---|---|---|
| N=CC(C(=O)Cl)C(=C=S)CN=S | 29 ± 2 | -37 ± 2 | addition |
| O=C(Cl)C#CN/C(=C/S)CN=S | 37 ± 2 | -21 ± 2 | addition |

**C=C(S)OC(=C)C(=C)OC**

| product | barrier (kcal/mol) | reaction energy (kcal/mol) | kind |
|---|---|---|---|
| C=C(OC)C(C)=O.C=C=S | 28 ± 1 | 4 ± 1 |  |
| C=C1OC(=S)CC1(C)OC | 32 ± 1 | -29 ± 1 |  |
| C=C1OC(=C)C(C)(OC)S1 | 37 ± 1 | -19 ± 1 |  |
| C=C=C(CCC(=O)S)OC | 45 ± 1 | -11 ± 1 | [3,3] sigmatropic shift |
| C=C1OC(=S)CCC1OC | 54 ± 1 | -23 ± 1 |  |
| C#CC(=C)OC.CC(=O)S | 55 ± 1 | 13 ± 1 |  |
| C#CS.C=C(OC)C(C)=O | 60 ± 1 | 20 ± 1 |  |

**CP(C)(=O)c1cccc(Cl)c1**

| product | barrier (kcal/mol) | reaction energy (kcal/mol) | kind |
|---|---|---|---|
| C=P(C)(O)c1cccc(Cl)c1 | 58 ± 1 | 36 ± 1 | [1,3] hydrogen shift |

**C1CC12ONS2.[SiH3]CC1CN1**

| product | barrier (kcal/mol) | reaction energy (kcal/mol) | kind |
|---|---|---|---|
| C1NC1C[SiH2]ONSC1CC1 | 61 ± 1 | -71 ± 1 |  |